Calculated reactions, lowest barriers found (gas phase, electronic energies; products apart; closed-shell steps only)

Reactant: C=C1CC(N)=CC(=O)O1
Product: C=C(N)C=C=O.C=C=O
Barrier: 58.3 ± 0.6 kcal/mol
Reaction energy: 49.7 ± 0.6 kcal/mol

Reactant: C=C1CC(N)=CC(=O)O1
Product: NC1(C=C=O)CC(=O)C1
Barrier: 60.3 ± 0.6 kcal/mol
Reaction energy: 31.9 ± 0.6 kcal/mol

Reactant: C=C1CC(N)=CC(=O)O1
Product: C=C1CC(=N)CC(=O)O1
Barrier: 69.5 ± 0.6 kcal/mol
Reaction energy: 6.3 ± 0.6 kcal/mol

Reactant: C=C1CC(N)=CC(=O)O1
Product: CC(=O)CC(=N)C=C=O
Barrier: 80.5 ± 0.6 kcal/mol
Reaction energy: 16.8 ± 0.6 kcal/mol

Reactant: C=C1CC(N)=CC(=O)O1
Product: C#CC/C(N)=C\C(=O)O
Barrier: 86.2 ± 0.6 kcal/mol
Reaction energy: 21.7 ± 0.6 kcal/mol

Reactant: C=C1CC(N)=CC(=O)O1
Product: C=C1CC(=N)C=C(O)O1
Barrier: 87.3 ± 0.7 kcal/mol
Reaction energy: 18.3 ± 0.6 kcal/mol

Reactant: C=C1CC(N)=CC(=O)O1
Product: C=C1C=C(N)C=C(O)O1
Barrier: 92.9 ± 0.7 kcal/mol
Reaction energy: 14.9 ± 0.6 kcal/mol

* * *

Reactant: C/[O+]=C(\C)O
Product: C[OH+]C(C)=O
Barrier: 47.5 ± 0.2 kcal/mol
Reaction energy: 19.5 ± 0.2 kcal/mol

* * *

Reactant: CSC1(C)CC=CN1
Product: CS.Cc1ccc[nH]1
Barrier: 43.0 ± 0.6 kcal/mol
Reaction energy: -1.8 ± 0.6 kcal/mol

Reactant: CSC1(C)CC=CN1
Product: CC1=NC=CC1.CS
Barrier: 43.1 ± 0.6 kcal/mol
Reaction energy: 12.1 ± 0.6 kcal/mol

Reactant: CSC1(C)CC=CN1
Product: C=C(CCC=N)SC
Barrier: 68.4 ± 0.6 kcal/mol
Reaction energy: 11.0 ± 0.6 kcal/mol

Reactant: CSC1(C)CC=CN1
Product: CSC1(C)C=C[CH-][NH2+]1
Barrier: 71.8 ± 0.6 kcal/mol
Reaction energy: 49.1 ± 0.6 kcal/mol

Reactant: CSC1(C)CC=CN1
Product: C.CSC1=NC=CC1
Barrier: 79.1 ± 2.1 kcal/mol
Reaction energy: 7.2 ± 0.6 kcal/mol

* * *

Reactant: O=C1COCC(=O)C1
Product: C=C1COCC(=O)O1
Barrier: 61.2 ± 0.4 kcal/mol
Reaction energy: 6.4 ± 0.3 kcal/mol

Reactant: O=C1COCC(=O)C1
Product: O=C1C=C(O)COC1
Barrier: 64.3 ± 0.3 kcal/mol
Reaction energy: 2.7 ± 0.3 kcal/mol

Reactant: O=C1COCC(=O)C1
Product: O=C1COC=C(O)C1
Barrier: 72.2 ± 0.3 kcal/mol
Reaction energy: 10.9 ± 0.3 kcal/mol

Reactant: O=C1COCC(=O)C1
Product: O=C1COC2(CO2)C1
Barrier: 80.0 ± 0.3 kcal/mol
Reaction energy: 20.2 ± 0.3 kcal/mol

Reactant: O=C1COCC(=O)C1
Product: C=C(O)COC=C=O
Barrier: 80.7 ± 0.3 kcal/mol
Reaction energy: 44.0 ± 0.3 kcal/mol